Easiest reactions found, calculated (gas phase, electronic energies)

reaction, barrier, reaction energy (kcal/mol)
C[C@@]1(O)C(=O)[C@](C)(O)[C@@H]1N>>CC(=O)[C@H](N)[C@](C)(O)[C]O,48.0 ± 0.7,+36.0 ± 0.7
C[C@@]1(O)C(=O)[C@](C)(O)[C@@H]1N>>CC(=O)C(=O)C(C)(O)CN,72.0 ± 0.7,-13.4 ± 0.7
C=C1CC(C(C)=O)=C1N>>C=C1C/C(=C(\C)O)C1=N,15.4 ± 0.6,+6.9 ± 0.6
C=C1CC(C(C)=O)=C1N>>CC(=O)[C@]12C[C@@]1(C)C2=N,79.4 ± 0.6,+26.0 ± 0.6
C=C1CC(C(C)=O)=C1N>>CC(=O)C1=C(N)C(C)=C1,88.8 ± 0.6,+26.5 ± 0.6
C=C1CC(C(C)=O)=C1N>>C#C/C(N)=C(\C)C(C)=O,107.2 ± 0.6,+7.5 ± 0.6
CC/C=C(/C=C/N)C(C)OC>>CC[C@H]1C([C@@H](C)OC)=C[C@@H]1N,37.1 ± 0.8,+12.2 ± 0.8
CC/C=C(/C=C/N)C(C)OC>>CC/C=C(/CC=N)C(C)OC,66.5 ± 0.8,+2.5 ± 0.8
CC/C=C(/C=C/N)C(C)OC>>CC/C=C(/[C@H]1CN1)[C@H](C)OC,74.6 ± 2.1,+18.8 ± 0.8
CN/C=C/C(C)Br>>C/C=C\C(Br)NC,23.1 ± 0.5,+1.5 ± 0.5